Calculated reaction energies (electronic energies, gas phase; products apart; machine-learned potential, ±0.6 kcal/mol)

**CCC(Cl)(C=S)[SiH2]OC**
→ CC[C@@H](C=S)[Si@@H](Cl)OC: ΔE = -42.9 kcal/mol
→ C=C.CO[SiH2]/C(Cl)=C/S: ΔE = 23.7 kcal/mol
→ C/C=C(\C=S)[SiH2]OC.Cl: ΔE = 11.8 kcal/mol
→ C/C=C(/C=S)[SiH2]OC.Cl: ΔE = 14.6 kcal/mol
→ CCC(=C=S)[SiH2]OC.Cl: ΔE = 9.9 kcal/mol
→ CC[C@@]1(Cl)[SiH2]OC[C@H]1S: ΔE = -15.2 kcal/mol